Calculated reactions, lowest barriers found (electronic energies, gas phase; products apart; closed-shell steps only; from a machine-learned potential, ±0.5 kcal/mol)

{
  "reactant": "C=C1OC(Cl)NCS1",
  "reactions_kcal_mol": [
    {
      "product": "C=C1OC=NCS1.Cl",
      "barrier": 18.6,
      "reaction_energy": 7.8,
      "type": "loss of hydrogen chloride"
    },
    {
      "product": "CC(=O)SC/N=C/Cl",
      "barrier": 42.1,
      "reaction_energy": -12.2
    },
    {
      "product": "CC(=O)SC/N=C\\Cl",
      "barrier": 43.5,
      "reaction_energy": -12.6
    },
    {
      "product": "C=NC(Cl)OC(C)=S",
      "barrier": 50.2,
      "reaction_energy": 4.0
    },
    {
      "product": "C=NC(Cl)OC(=C)S",
      "barrier": 51.0,
      "reaction_energy": 19.0
    }
  ]
}

{
  "reactant": "CN1CCNC1=O",
  "reactions_kcal_mol": [
    {
      "product": "CN1CCN=C1O",
      "barrier": 56.3,
      "reaction_energy": 17.4,
      "type": "[1,3] hydrogen shift"
    },
    {
      "product": "CNCCN=C=O",
      "barrier": 82.0,
      "reaction_energy": 20.7
    },
    {
      "product": "CN1[CH-]C[NH2+]C1=O",
      "barrier": 83.2,
      "reaction_energy": 75.7,
      "type": "hydrogen shift"
    },
    {
      "product": "COC1=NCCN1",
      "barrier": 83.3,
      "reaction_energy": 23.5,
      "type": "[1,3] shift of a group"
    },
    {
      "product": "OC12CN1CCN2",
      "barrier": 85.2,
      "reaction_energy": 48.6
    },
    {
      "product": "C/N=C/CNC=O",
      "barrier": 102.5,
      "reaction_energy": 23.7
    },
    {
      "product": "CN(C=O)CC=N",
      "barrier": 104.3,
      "reaction_energy": 24.3
    },
    {
      "product": "C=CN(C)C(=N)O",
      "barrier": 113.8,
      "reaction_energy": 30.2
    }
  ]
}